Lowest calculated barriers found (electronic energies, gas phase; products apart; closed-shell steps only; machine-learned potential)

# CP1C=CC1[SH+][BH-]1CC(=O)C1=O

| product | barrier (kJ/mol) | reaction energy (kJ/mol) | kind |
|---|---|---|---|
| CP1C=CC1S[BH-](C#[O+])CC=O | 92 ± 4 | -155 ± 4 |  |

# C=C1C(=O)CC[C@@H]([SiH3])[C@@H]1Cl

| product | barrier (kJ/mol) | reaction energy (kJ/mol) | kind |
|---|---|---|---|
| C=C1C=C([SiH3])CCC1=O.Cl | 190 ± 3 | +40 ± 3 | loss of hydrogen chloride |
| OC1=C2C[SiH2][C@H](CC1)[C@@H]2Cl | 258 ± 3 | +34 ± 3 |  |
| C=C[C@@H]([SiH3])[C@H](Cl)C(C)=C=O | 292 ± 3 | +104 ± 3 |  |
| Cl[C@H]1[C@H]2CC[C@H]3O[C@]31C[SiH2]2 | 349 ± 3 | +61 ± 3 |  |
| C[C@@]12C(=O)[C@@H]1C[C@@H]([SiH3])[C@@H]2Cl | 351 ± 9 | +94 ± 3 |  |

# CC[C@@H](NC)[C@H](C)S

| product | barrier (kJ/mol) | reaction energy (kJ/mol) | kind |
|---|---|---|---|
| C/C=C(/CC)NC.S | 298 ± 2 | +72 ± 2 | loss of hydrogen sulfide |
| C/C=C/C(C)S.CN | 319 ± 2 | +72 ± 2 | loss of methylamine |

# CCC1=CC(OC)C1

| product | barrier (kJ/mol) | reaction energy (kJ/mol) | kind |
|---|---|---|---|
| C=C(/C=C/OC)CC | 118 ± 1 | -48 ± 1 | ring opening |
| C=O.CCC1C=CC1 | 215 ± 1 | +59 ± 1 | loss of formaldehyde |